Calculated start, saddle point and product (electronic energies, gas phase; ±1.2 kcal/mol)

CC[C@@]1(C)C[C@@H](CO)C1 → C=C(C)CC.C=CCO (retro-[2+2] cycloaddition)

25
reactant, positions in Å
C -1.927 1.992 -1.035
C -0.624 1.258 -1.332
C 0.056 0.689 -0.098
C 0.498 1.773 0.872
C -0.705 -0.453 0.632
C 0.617 -1.249 0.711
C 0.542 -2.724 0.407
O 1.822 -3.333 0.307
C 1.207 -0.316 -0.368
H -2.620 1.349 -0.492
H -1.757 2.884 -0.433
H -2.417 2.305 -1.956
H -0.824 0.436 -2.022
H 0.073 1.930 -1.842
H 1.021 1.340 1.726
H 1.180 2.470 0.382
H -0.351 2.338 1.256
H -1.204 -0.205 1.568
H -1.421 -0.945 -0.033
H 1.106 -1.100 1.676
H 0.069 -2.877 -0.563
H -0.071 -3.232 1.160
H 2.276 -3.204 1.142
H 1.133 -0.767 -1.359
H 2.222 0.048 -0.220

25
transition state, 68.0 kcal/mol above the reactant
C -1.561 2.283 -1.092
C -0.253 1.600 -1.504
C 0.468 0.945 -0.374
C 0.912 1.788 0.773
C -1.375 -1.126 0.709
C 0.104 -1.313 0.740
C 0.439 -2.799 0.615
O 1.833 -3.066 0.629
C 0.794 -0.514 -0.388
H -2.251 1.561 -0.658
H -1.380 3.063 -0.353
H -2.044 2.745 -1.953
H -0.461 0.862 -2.281
H 0.395 2.360 -1.962
H 1.631 1.264 1.403
H 1.382 2.713 0.424
H 0.079 2.095 1.417
H -1.873 -0.428 1.364
H -1.963 -1.612 -0.057
H 0.488 -0.950 1.699
H 0.078 -3.165 -0.347
H -0.072 -3.363 1.399
H 2.159 -2.909 1.516
H 0.491 -0.950 -1.343
H 1.874 -0.676 -0.294

25
product, 20.5 kcal/mol relative to the reactant
C -1.370 1.672 -1.606
C -0.027 1.338 -2.255
C 0.770 0.343 -1.457
C 1.466 0.864 -0.235
C -1.642 -0.487 1.311
C -0.813 -0.756 2.316
C 0.227 -1.829 2.263
O 1.534 -1.343 2.548
C 0.844 -0.940 -1.819
H -1.997 0.783 -1.557
H -1.242 2.046 -0.592
H -1.898 2.430 -2.183
H -0.199 0.945 -3.258
H 0.553 2.256 -2.368
H 1.927 0.064 0.337
H 2.241 1.575 -0.526
H 0.775 1.389 0.421
H -2.394 0.283 1.388
H -1.570 -1.025 0.375
H -0.885 -0.188 3.237
H 0.276 -2.249 1.262
H -0.036 -2.636 2.948
H 1.594 -1.170 3.489
H 0.360 -1.298 -2.717
H 1.406 -1.657 -1.234

Bond lengths, start to saddle to product (Å; atoms in order): C3-C5 1.55, 2.98, 3.76; C6-C9 1.54, 1.55, 4.46